[1,4] hydrogen shift, calculated (electronic energies, gas phase; closed-shell steps only; machine-learned potential)

(barrier, reaction energy; kcal/mol)
CC(=O)C1=NCN1C | C=C([O-])C1=[N+](C)CN1 | 56 ± 1 | 27 ± 1
C=C1CCN(C)C1=C | C=C1CC[N+](=C)[C-]1C | 47 ± 1 | 18 ± 1
CN(BCN)C#C/C=C\S | C[N+](BCN)=C=C/C=C\[S-] | 35 ± 1 | 30 ± 1
C=C=N/C(=N/O)C(C)=O | C=C=[NH+]/C(=N/O)C(=C)[O-] | 57 ± 1 | 53 ± 1
C/C=C/C(O)=C=N | C/C=C/C([O-])=C=[NH2+] | 33 ± 1 | 8 ± 1
CC1CSC(=O)C1=O | CC1C=[S+]C([O-])=C1O | 90 ± 2 | 44 ± 2
CCC(C)C(S)=C=O | CCC(C)C([S-])=C=[OH+] | 57 ± 2 | 46 ± 1
O/C=C1/C=CC=C=N1 | [O-]/C=C1/C=CC=C=[NH+]1 | 14 ± 2 | -23 ± 2
C/C(=N\N)N1CCCC1 | C/C(NN)=[N+]1/[CH-]CCC1 | 47 ± 1 | 43 ± 1
C=C1CCN(C)C1=C | C=C1CC=[N+](C)[C-]1C | 82 ± 1 | 26 ± 1
NOC/C(O)=C1\NC=C1F | NOC/C([O-])=C1\[NH+]=CC1F | 54 ± 1 | 10 ± 1
CO/C=C(\OC)P(O)O | C=[O+][CH-]C(OC)P(O)O | 69 ± 1 | 49 ± 1